C=CC(=O)CN(C)C with 7 partners: lowest calculated barriers found (gas phase, electronic energies; relative to separate molecules; closed-shell steps only; ±0.8 kcal/mol)

barrier and reaction energy in kcal/mol
phosphaethene → CN(C)CC1=CCPCO1   9.1   -28.4
formonitrile oxide → CN(C)CC(=O)C1C=NOC1   11.5   -40.9
cyclopentadiene → CN(C)CC(=O)[C@H]1C[C@H]2C=C[C@@H]1C2   12.4   -28.3
pyridine → CN(C)CC(=O)[C@H]1C[C@H]2C=C[C@@H]1C=N2   23.9   -5.5
isoprene → C=C(C)C1CCC=C(CN(C)C)O1   24.2   -25.0
methylamine → C=CC(O)(CN(C)C)NC   31.5   -9.3
hydrazine → CN(C)CC(=O)CCNN   42.6   -19.8